Retro-[4+2] cycloaddition, calculated (electronic energies, gas phase; products apart; closed-shell steps only; from a machine-learned potential, ±0.6 kcal/mol)

(reaction energy, barrier; kcal/mol)
FC1CC=C=NO1>>C=CC#N.O=CF  -69.6  1.4
OC1=C(O)ONCC1>>C=C(O)C(=O)O.C=N  -31.9  16.6
C1=C2CCNC1CC2>>C=C1C=CCC1.C=N  -12.9  18.9
C=C1N=NCC(O)=C1S>>C=C=C(S)C(=C)O.N#N  -17.8  26.1
NC1C=C(F)NCN1>>C=N.N=C(F)/C=C/N  17.8  34.9
CCC1(O)NCC=C=C1C>>C=CC#CC.CCC(=N)O  -5.0  40.2
CC1(C)CCC=C=N1>>C#CN=C(C)C.C=C  22.1  47.6
CC1=NC2(C=NC1)CC2>>C=NC=C1CC1.CC#N  39.0  65.4
CC1=NC2(C=NC1)CC2>>C#N.C=C(C)N=C1CC1  43.7  67.7
O=C=C1CCC=NC1>>C=C=C=O.C=CN=C  60.5  72.3